Calculated start, saddle point and product (gas phase, no zero-point energy; ±0.8 kcal/mol)

C[Si](C)(C)C(=O)CC(=O)Br → Br.C[Si](C)(C)C(=O)C=C=O (loss of hydrogen bromide)

21
reactant, positions in Å
O 0.285 1.514 1.578
C 0.107 0.442 1.033
C -0.136 -0.821 1.877
C -0.335 -0.476 3.323
O 0.476 -0.501 4.180
Si 0.162 0.275 -0.886
C 0.489 1.975 -1.551
C 1.531 -0.925 -1.299
C -1.488 -0.398 -1.438
Br -2.176 0.098 3.691
H -0.997 -1.362 1.486
H 0.750 -1.454 1.794
H -0.307 2.660 -1.262
H 1.424 2.370 -1.154
H 0.555 1.962 -2.639
H 1.607 -1.052 -2.380
H 1.350 -1.909 -0.865
H 2.495 -0.567 -0.937
H -1.531 -0.448 -2.527
H -2.306 0.237 -1.100
H -1.661 -1.405 -1.057

21
transition state, 37.4 kcal/mol above the reactant
O 0.746 1.526 1.579
C 0.373 0.509 1.037
C -0.152 -0.676 1.887
C -0.079 -0.367 3.264
O 0.059 -0.006 4.316
Si 0.278 0.271 -0.880
C 0.543 1.954 -1.604
C 1.650 -0.917 -1.304
C -1.395 -0.450 -1.241
Br -3.067 -0.815 2.780
H -1.315 -0.782 1.801
H 0.301 -1.644 1.679
H -0.259 2.632 -1.312
H 1.485 2.381 -1.259
H 0.567 1.905 -2.693
H 1.673 -1.090 -2.381
H 1.514 -1.886 -0.822
H 2.623 -0.522 -1.010
H -1.521 -0.582 -2.316
H -2.195 0.200 -0.883
H -1.533 -1.423 -0.769

21
product, 17.8 kcal/mol relative to the reactant
O 0.470 1.672 1.547
C 0.368 0.544 1.083
C 0.280 -0.646 1.965
C 0.407 -0.451 3.275
O 0.509 -0.220 4.395
Si 0.302 0.263 -0.820
C 0.533 1.929 -1.602
C 1.671 -0.923 -1.270
C -1.360 -0.483 -1.221
Br -3.499 -0.695 2.109
H -2.087 -0.518 2.137
H 0.218 -1.657 1.595
H -0.249 2.615 -1.279
H 1.490 2.362 -1.313
H 0.502 1.857 -2.690
H 1.668 -1.115 -2.343
H 1.557 -1.881 -0.763
H 2.648 -0.517 -1.005
H -1.443 -0.668 -2.293
H -2.174 0.182 -0.930
H -1.512 -1.433 -0.709

Bond lengths, start to saddle to product (Å; atoms in order): C3-H11 1.09, 1.17, 2.38; C4-Br10 1.96, 3.06, 4.08; Br10-H11 2.89, 2.01, 1.42